Easiest reactions found, calculated (gas phase, electronic energies; reactants and products apart; closed-shell steps only)

reaction, reaction energy, barrier (kcal/mol)
C/C(S)=C(/C#N)C#CF >> CC(=S)C(=C=N)C#CF  21.2 ± 0.6  38.2 ± 0.6
C/C(S)=C(/C#N)C#CF >> CC(=S)C(C#N)C#CF  8.9 ± 0.6  60.0 ± 0.6
C/C(S)=C(/C#N)C#CF >> C=C(S)C(=C=N)C#CF  28.2 ± 0.6  94.7 ± 0.7
CSC(=O)C(=N)N >> CSC1(O)NC1=N  49.9 ± 0.5  61.6 ± 0.5
CSC(=O)C(=N)N >> CS.N#CN.[C-]#[O+]  30.4 ± 0.5  63.8 ± 0.5
CSC(=O)C(=N)N >> CSC(=O)C#N.N  19.4 ± 0.5  64.6 ± 0.5
CSC(=O)C(=N)N >> CS.N=C=N.[C-]#[O+]  33.8 ± 0.5  68.4 ± 0.5
C[C@H]1NN[C@](C)(Cl)O1 >> CC1=NNC(C)O1.Cl  7.2 ± 0.6  11.0 ± 0.6
C[C@H]1NN[C@](C)(Cl)O1 >> CC=O.C[C-](Cl)[NH+]=N  47.3 ± 0.6  49.5 ± 0.6
C[C@H]1NN[C@](C)(Cl)O1 >> C=CNNC(C)(O)Cl  16.8 ± 0.6  60.5 ± 0.6
C[C@H]1NN[C@](C)(Cl)O1 >> C=COC(C)(Cl)NN  22.2 ± 0.6  77.1 ± 0.6
N=C/C(N)=N\[SiH](CO)CF >> NC1=CN[Si](CO)(CF)N1  -21.3 ± 0.7  48.7 ± 0.7
N=C/C(N)=N\[SiH](CO)CF >> N.N=CC1=N[SiH](CF)CO1  10.1 ± 0.7  49.0 ± 0.7
N=C/C(N)=N\[SiH](CO)CF >> NC1=N[Si@H](CO)[C@H](F)[C@H]1N  -14.0 ± 0.7  87.7 ± 0.7
N=C/C(N)=N\[SiH](CO)CF >> C#N.N/C=N/[SiH](CO)CF  12.5 ± 0.7  94.9 ± 2.1
C#CCSC.O=NC(=O)NF >> CSC=C=CC(O)(N=O)NF  -20.3 ± 2.1  26.5 ± 2.1
C#CCSC.O=NC(=O)NF >> C=C(CSC)O/C(N=O)=N\F  -28.2 ± 2.1  32.4 ± 2.1
C#CCSC.O=NC(=O)NF >> CSC/C=C/O/C(N=O)=N\F  -24.4 ± 2.1  39.2 ± 2.1
C#CCSC.O=NC(=O)NF >> CSCC1=CON=C(NF)O1  -47.0 ± 2.2  44.4 ± 2.1
C=C1[C@H](C)N2O[C@]12N >> C=C1C(=[NH2+])N([O-])C1C  -13.1 ± 0.6  34.6 ± 0.6
C=C1[C@H](C)N2O[C@]12N >> C=C1C(=N)ONC1C  -26.5 ± 0.6  62.7 ± 0.7
B[Si@H]1CC[C@@H](S)CN1C >> [BH3-][Si@H]1CC[C@@H](S)C[N+]1=C  7.5 ± 0.6  26.4 ± 0.6
B[Si@H]1CC[C@@H](S)CN1C >> CN1C=CCC[SiH]1[BH2-][SH2+]  -6.7 ± 0.6  69.3 ± 0.6
B[Si@H]1CC[C@@H](S)CN1C >> B[SiH](CCC(=C)S)NC  12.4 ± 0.6  70.4 ± 0.7
B[Si@H]1CC[C@@H](S)CN1C >> CN1CC=CC[SiH]1[BH2-][SH2+]  -2.3 ± 0.6  70.9 ± 0.6
COC(C(=S)CO)=C(C)C >> C=C(C)/C(OC)=C(\S)CO  7.0 ± 0.7  28.1 ± 0.7
COC(C(=S)CO)=C(C)C >> COC(=C=S)C(C)(C)CO  9.5 ± 0.7  77.5 ± 0.7